Isomers by computed energy, kcal/mol (gas phase, no zero-point energy; best shapes found; from a machine-learned potential, ±0.5 kcal/mol)

isomer,energy
C=CSB(O)O,0
OB(O)CC=S,6
O[B-](O)=CC=[SH+],6
OB1CC(S)O1,21
OB1CC(O)S1,29